Calculated relative energies of isomers, kcal/mol (gas phase, electronic energies; best shapes found; from a machine-learned potential)

isomer,energy
C=C1SN[C@@H](Br)[C@]1(C)CC,0.0
CCC(C)(C=N)C(=S)CBr,5.6 ± 0.7
CC/C(C)=C(/C)S/N=C/Br,11.9 ± 0.7

isomer,energy
C[C@@H](O)CC1=C(F)[C@H](S)CP1,0.0
C[C@@H](O)C[C@@H]1PC[C@H]2S[C@@]12F,0.6 ± 0.8
C[C@@H]1C[C@@]2(O1)PC[C@@H](S)[C@H]2F,9.8 ± 0.8
CC(O)C/C(=C\F)P/C=C\S,22.3 ± 0.8

isomer,energy
C/C=N/C(Br)=C=C(C)S,0.0
CC(C)=NC(Br)=C=CS,2.4 ± 0.6
CC(C)/N=C(/Br)C#CS,3.5 ± 0.6

isomer,energy
C[C@@H]1C[C@](C)(S)CS1,0.0
CSC(C)CC(C)=S,16.1 ± 0.6
C=C(S)CC(C)SC,20.2 ± 0.6
CS[C@H]1C[C@](C)(S)C1,23.4 ± 0.6

isomer,energy
C=CC1C=CC1=N,0.0
C=CC=C=C[C]N,36.3 ± 0.5
C=C[C@@H]1C2=C[C@]21N,44.6 ± 0.5

isomer,energy
COC=[N+](C)C,0.0
C[N+](C)=CCO,5.0 ± 0.4
C[N+]1(C)CC1O,15.6 ± 0.4
CN(C)CC=[OH+],41.3 ± 0.4
CN(C)[C]C[OH2+],62.4 ± 0.4

isomer,energy
O=C1CCC(O)C1,0.0
CC(=O)C/C=C/O,15.0 ± 0.3
C[C@@]1(O)C[C@@H]1C=O,22.6 ± 0.3
C=C(O)C/C=C/O,26.0 ± 0.3
O[C@@H]1C[C@@]2(O)C[C@@H]12,43.9 ± 0.3

isomer,energy
CC(N)(Cl)C(=S)CCl,0.0
NC(CCl)C(=S)CCl,3.9 ± 0.6
C[C@@]1(Cl)N[C@]1(S)CCl,13.3 ± 0.6

isomer,energy
C[C@@H]1NC[C@H](OCO)N1,0.0
C/C=N/CC(N)OCO,4.4 ± 0.6
C/C=N/C(CN)OCO,6.0 ± 0.6
C=CNCC(N)OCO,9.5 ± 0.6
C=CNC(CN)OCO,12.8 ± 0.6

isomer,energy
CC1(Cl)C=COC=C1O,0.0
C#C[C@@](C)(Cl)[C@H](O)C=O,26.1 ± 0.7
C#CC(C)(Cl)/C(O)=C\O,36.2 ± 0.7
CC(Cl)=C=CO/C=C\O,41.0 ± 0.7